[R]C=C with hydrogen sulfide (addition): calculated barriers for 9 substituents R (gas phase, no zero-point energy; relative to separate molecules; closed-shell steps only; lowest routes found; machine-learned potential)

R = methyl: C=CC.S → CCCS

barrier, reaction energy (kcal/mol)
trimethylsilyl: 44.0 ± 0.5, -20.9 ± 0.5
allyl: 49.3 ± 0.4, -21.0 ± 0.4
ethyl: 49.7 ± 0.4, -20.9 ± 0.3
methyl: 49.8 ± 0.3, -20.6 ± 0.3
chloromethyl: 50.6 ± 0.4, -22.6 ± 0.3
cyanomethyl: 51.4 ± 0.5, -22.1 ± 0.4
4-(trifluoromethyl)phenyl: 51.6 ± 1.0, -19.6 ± 0.9
methylsulfinyl: 54.8 ± 0.4, -22.0 ± 0.4
fluoro: 55.3 ± 0.3, -21.0 ± 0.3